Retro-[2+2] cycloaddition, calculated (electronic energies, gas phase; products apart; closed-shell steps only; machine-learned potential, ±0.6 kcal/mol)

reaction energy in kcal/mol
C/C=C1/CSS1 | C=S.CC=C=S | +35
N=C=C1NCO1 | C=O.N=C=C=N | +11
CC1(CO)C=NC1 | C#N.C=C(C)CO | -1
CCC1=C(C)OC1CCO | CC#CCC.O=CCCO | +18
O=C1O[C@H](Cl)[C@@]1(P)Cl | O=C=C(P)Cl.O=CCl | +25
O=C=C1C(=O)NC1(F)C(=O)Br | N=C(F)C(=O)Br.O=C=C=C=O | +14
CCS[C@]1(C)OC[C@H]1C | C=CC.CCSC(C)=O | -5
CC1(C)S[C@H](O)[C@]1(Cl)Br | CC(C)=C(Cl)Br.OC=S | +18
S=C=C1CC[C@H]2OC[C@@H]12 | C=O.S=C=C1C=CCC1 | +10
O=C1CC2(C1)CC2O | C=C1CC1O.C=C=O | +36
CC#CC1CC(C)(C)S1 | C=C(C)C.CC#CC=S | +26
C[C@]1(C(=O)Cl)OC[C@@H]1Cl | C/C(=C\Cl)C(=O)Cl.C=O | +9